Loss of ethylene, calculated reaction energy and barrier (electronic energies, gas phase; products apart; closed-shell steps only; from a machine-learned potential)

(reaction energy, barrier; kcal/mol)
CCN(O)/N=C\Br | C=C.O/N=N/CBr | +14.6 ± 0.5 | 49.0 ± 0.5
CCC(C)(O)C#CCF | C=C.CC(O)=C=CCF | +24.5 ± 0.6 | 60.1 ± 0.6
C=CC1(C2CC2)CN1 | C1N=C1C1CC1.C=C | +29.6 ± 0.6 | 103.1 ± 0.7
C=C[C@@](N)(F)[C@@H](N)OC | C=C.COC(N)C(=N)F | +22.0 ± 0.6 | 81.7 ± 2.1
CCOCC(C)F | C=C.CC(F)CO | +17.4 ± 0.5 | 72.4 ± 0.5
C=COC(/C=C/Br)CC | C=C.C=CO/C=C\CBr | +24.5 ± 0.6 | 61.6 ± 0.6
CC[C@@H](F)C#C[C@H](N)CO | C=C.NC(C=C=CF)CO | +34.5 ± 0.7 | 63.9 ± 0.7
CCO/C(=N\O)SC | C=C.CS/C(O)=N/O | +11.4 ± 0.6 | 61.6 ± 0.6
CCN(C)C(C)(O)Cl | C=C.CNC(C)(O)Cl | +20.9 ± 0.6 | 76.8 ± 0.6
CCO/C(=N\O)SC | C=C.CSC(=O)NO | +5.2 ± 0.6 | 47.1 ± 0.6
CCC=C=NC#N | C#CNC#N.C=C | +42.4 ± 0.5 | 65.8 ± 0.5
OCCC1C=N1 | C=C.OC1C=N1 | +21.5 ± 0.4 | 65.6 ± 0.4